[R]CC(=O)OCC=C: computed barriers against R (electronic energies, gas phase; closed-shell steps only; lowest routes found)

R = methylsulfinyl: C=CCOC(=O)CS(C)=O → CS(=O)CC(=O)CCC=O

| R | barrier (eV) | reaction energy (eV) |
|---|---|---|
| fluoro | 3.09 ± 0.02 | -0.22 ± 0.02 |
| chloro | 3.09 ± 0.02 | -0.24 ± 0.02 |
| hydroxy | 3.12 ± 0.01 | -0.19 ± 0.01 |
| bromo | 3.15 ± 0.02 | -0.25 ± 0.02 |
| cyano | 3.22 ± 0.03 | -0.24 ± 0.03 |
| 4-chlorophenyl | 3.22 ± 0.04 | -0.14 ± 0.04 |
| 4-pyridyl | 3.25 ± 0.04 | -0.15 ± 0.04 |
| chloromethyl | 3.27 ± 0.03 | -0.16 ± 0.03 |
| methylsulfinyl | 3.29 ± 0.03 | -0.17 ± 0.03 |
| allyl | 3.35 ± 0.02 | -0.14 ± 0.02 |
| hydroxymethyl | 3.40 ± 0.02 | -0.18 ± 0.02 |
| difluoromethyl | 3.45 ± 0.03 | -0.11 ± 0.03 |